Easiest reactions found, calculated (gas phase, no zero-point energy; reactants and products apart; closed-shell steps only; from a machine-learned potential)

CC(N)C1(CCl)CNC1

| product | reaction energy (kcal/mol) | barrier (kcal/mol) |
|---|---|---|
| C.N=CC1(CCl)CNC1 | 15.9 ± 0.6 | 85.5 ± 2.1 |
| CC=N.ClCC1CNC1 | 19.8 ± 0.6 | 102.0 ± 0.6 |
| NCCC1(CCl)CNC1 | 3.5 ± 0.6 | 117.6 ± 0.6 |


C/C(Cl)=C(/N)O.C[C@@]12C=C[C@@H]1N2

| product | reaction energy (kcal/mol) | barrier (kcal/mol) |
|---|---|---|
| C[C@@]12C[C@@H]([C@](C)(Cl)C(N)=O)[C@@H]1N2 | -66.5 ± 0.8 | 8.1 ± 0.8 |
| C[C@]12N[C@H]1C[C@@H]2[C@](C)(Cl)C(N)=O | -66.0 ± 0.8 | 13.5 ± 0.8 |
| C[C@@]12C[C@H]([C@@](C)(Cl)C(N)=O)[C@@H]1N2 | -66.4 ± 0.8 | 16.9 ± 0.8 |
| C[C@]12N[C@H]1C[C@@H]2[C@](C)(Cl)C(=N)O | -51.4 ± 0.8 | 19.9 ± 0.8 |
| C[C@@]12C[C@@H]([C@](C)(Cl)C(=N)O)[C@@H]1N2 | -50.7 ± 0.8 | 23.0 ± 0.8 |
| C[C@]12N[C@H]1C[C@H]2[C@](C)(Cl)C(=N)O | -52.6 ± 0.8 | 28.2 ± 0.8 |
| C[C@@H](Cl)[C@@](N)(O)[C@H]1C=C2N[C@@]21C | 31.0 ± 0.8 | 75.1 ± 0.9 |


FC#CCCBr.O=CC1OC1=O

| product | reaction energy (kcal/mol) | barrier (kcal/mol) |
|---|---|---|
| O=C1O[C@@H]1[C@@H](O)C(F)=C=CCBr | -31.7 ± 0.8 | 25.6 ± 0.8 |
| O=C[C@@H]1O[C@]1(O)C(F)=C=CCBr | -28.2 ± 0.8 | 35.6 ± 0.8 |


Cc1n[nH][nH]so1

| product | reaction energy (kcal/mol) | barrier (kcal/mol) |
|---|---|---|
| C/C([O-])=N/N[NH+]=S | 0.8 ± 0.5 | 14.9 ± 0.6 |